Lowest calculated barriers found (electronic energies, gas phase; products apart; closed-shell steps only; ±0.03 eV)

{"reactant": "C=C[C@@](C)(N)C[C@H](C)F", "reactions_ev": [{"product": "C/C=C(\\C)N.C=C(C)F", "barrier": 2.67, "reaction_energy": 0.77}, {"product": "C=CCC(C)(N)C=C.F", "barrier": 2.7, "reaction_energy": 0.71, "type": "loss of hydrogen fluoride"}, {"product": "C=C/C(C)=C/C(C)F.N", "barrier": 2.87, "reaction_energy": 0.53, "type": "loss of ammonia"}, {"product": "C=CC(=C)CC(C)F.N", "barrier": 3.21, "reaction_energy": 0.54, "type": "loss of ammonia"}, {"product": "C[C@H](F)C[C@]1(C)N[C@H]1C", "barrier": 3.35, "reaction_energy": 0.31}, {"product": "C=CC(C)=N.CC(C)F", "barrier": 4.27, "reaction_energy": 0.54}, {"product": "C=C.CC(=N)CC(C)F", "barrier": 4.37, "reaction_energy": 0.73, "type": "loss of ethylene"}]}